Easiest reactions found, calculated (gas phase, no zero-point energy; products apart; from a machine-learned potential)

product, barrier, reaction energy (kcal/mol)

C[C@]1(CN)S[C@@]1(C)N
CC(=[NH2+])C(C)([S-])CN	20 ± 1	11 ± 1
C=C(CN)C(C)(N)S	61 ± 1	11 ± 1
C/C(=C/N)C(C)(N)S	61 ± 1	3 ± 1
C/C(N)=C(\C)C[NH2+][S-]	63 ± 2	22 ± 1

C1=NNS1
N=NC=S	22 ± 2	-2 ± 1
[CH-]1[NH+]2N=S12	49 ± 1	11 ± 1

CCC1(C)CC1=C=NN(C)C
CC[C@@]1(C)C[C@@]1(C#N)N(C)C	34 ± 2	-55 ± 1

C/C(Cl)=C1/O[C@@H]2CN[C@H]1CN2
C[C@H](Cl)C(=O)[C@@H]1CN=CCN1	46 ± 1	-4 ± 1
C/C(Cl)=C(/O)C1CNC=CN1	47 ± 1	2 ± 1
C=C(Cl)[C-]1O[C@@H]2C[NH2+][C@H]1CN2	62 ± 1	61 ± 1
C/C(Cl)=C1\C=CNC(CN)O1	74 ± 1	-2 ± 1
C=C=C1O[C@@H]2CN[C@H]1CN2.Cl	76 ± 1	35 ± 1
C[C@@H](Cl)[C@]12O[C@@H]3CN1[C@H]2CN3	77 ± 1	5 ± 1
C[C@@H](Cl)C1=CCN[C@@H](C=N)O1	83 ± 2	3 ± 1